[R]CC(=O)ON=C ([1,3] shift of a group): calculated barriers for 5 substituents R (gas phase, electronic energies; closed-shell steps only; lowest routes found; ±0.02 eV)

R = cyano: C=NOC(=O)CC#N → N#CCC(=O)CN=O

barrier, reaction energy (eV)
R = cyano, 3.05, 0.88
R = methylthio, 2.95, 0.87
R = acetamido, 2.91, 0.91
R = methoxy, 2.91, 0.85
R = H, 3.03, 0.94